Calculated reaction energies (electronic energies, gas phase; ±0.6 kcal/mol)

{
 "reactant": "ON1C(=C=C=S)CC1Cl",
 "reactions_kcal_mol": [
  {
   "product": "[O-]N1/C(=C/C#[S+])CC1Cl",
   "reaction_energy": -9.8,
   "type": "[1,4] hydrogen shift"
  }
 ]
}